Partners for CCC1C=CCC1: lowest computed barriers found (electronic energies, gas phase; relative to separate molecules; closed-shell steps only; from a machine-learned potential)

| partner | products | barrier (eV) | reaction energy (eV) |
|---|---|---|---|
| hydroxyborane | CC[C@H]1CC[C@@H](BO)C1 | 0.55 ± 0.03 | -1.31 ± 0.03 |
| phosphaethene | CCC1=CC(PC)CC1 | 0.71 ± 0.03 | -1.40 ± 0.03 |
| cyclopentadiene | CC[C@H]1CC[C@@H]2[C@H]1[C@H]1C=C[C@@H]2C1 | 0.96 ± 0.02 | -1.12 ± 0.02 |
| nitric acid | CC[C@H]1CC[C@@H]2ON(O)O[C@H]12 | 1.27 ± 0.03 | -0.52 ± 0.03 |
| formic acid | CC[C@H]1CC[C@@H](OC=O)C1 | 1.36 ± 0.02 | -0.68 ± 0.02 |
| methyl vinyl ether | CCC1=C[C@H]([C@@H](C)OC)CC1 | 1.68 ± 0.02 | -1.10 ± 0.02 |
| furan | CCC1=C[C@H]([C@H]2CC=CO2)CC1 | 1.72 ± 0.02 | -0.47 ± 0.02 |
| hydroxylamine | CC[C@H]1CC[C@@H](ON)C1 | 2.04 ± 0.03 | -0.70 ± 0.03 |
| hydrazine | CC[C@H]1CCC[C@@H]1NN | 2.36 ± 0.03 | -0.82 ± 0.03 |
| dimethylamine | CC[C@H]1CCC[C@H]1CNC | 2.52 ± 0.09 | -0.94 ± 0.03 |